Calculated reactions, lowest barriers found (electronic energies, gas phase; relative to separate molecules; ±0.9 kcal/mol)

reaction, reaction energy, barrier (kcal/mol)
C=COC.OB(O)c1ccccc1>>CO[C@H]1C[C@@H]2C=C[C@H]1C=C2B(O)O  3.2  39.7
C=COC.OB(O)c1ccccc1>>CO/C=C/C1C=CCC=C1B(O)O  11.8  59.2
C=COC.CS(=O)c1ccccc1>>COC1CC2C=CC1(S(C)=O)C=C2  3.9  41.4
C=COC.CS(=O)c1ccccc1>>[CH2-][S+](OC(C)OC)c1ccccc1  8.6  55.5
C=COC.CS(=O)c1ccccc1>>CO/C=C/C1C=CCC(S(C)=O)=C1  10.1  61.5
C=COC.CS(=O)c1ccccc1>>CO/C=C/C1C=C[CH-]C=C1[S+](C)O  31.6  70.5
C=COC.CS(=O)c1ccccc1>>[CH2-][S+](OCCOC)c1ccccc1  19.3  79.1